[R]CSSCC=O: calculated barriers against R (gas phase, electronic energies; closed-shell steps only; lowest routes found; machine-learned potential, ±0.6 kcal/mol)

R = benzyl: O=CCSSCCc1ccccc1 → O=CCS.S=CCc1ccccc1

barrier, kcal/mol
N#CCSSCC=O → N#CC=S.O=CCS: 66
O=CCSSCCc1ccccc1 → O=CCS.S=CCc1ccccc1: 75
CP(C)CSSCC=O → CP(C)C=S.O=CCS: 71
CSSCC=O → C=S.O=CCS: 73
O=CCSSCCO → O=CCS.OCC=S: 73